Calculated relative energies of isomers, kJ/mol (electronic energies, gas phase; best shapes found; from a machine-learned potential)

CC(=O)CN(N)CC(C)=S < CC(=O)CN(N)/C=C(\C)S < C=C(S)CN(N)CC(C)=O < CC1CN(N)CC(=S)CO1 < CC1CN(N)C=C(S)CO1 < C=C(S)CN(N)/C=C(/C)O < C=C(S)CN(N)/C=C(\C)O
0, 3 ± 3, 14 ± 3, 22 ± 3, 26 ± 3, 39 ± 3, 61 ± 3

NC[C@H]1C[Si@H](O)CC[C@@H]1CO < C[Si@@H](O)C[C@@H]1CNC[C@@H]1CO < C=C(CO)[C@@H](CN)C[Si@@H](C)O
0, 12 ± 3, 39 ± 3

CCC1=CC=C(C)C1 < CCC1=CC(C)C=C1 ≈ CCC1C=CC(C)=C1 < C=C1C=CC(CC)C1 < CC1C=CC2(CC2)C1
0, 9 ± 1, 9 ± 1, 16 ± 1, 60 ± 1

CC[C@@H](F)[C@@](F)(Br)[C@@H](C)Cl < CC[C@@H](F)[C@@](F)(Br)CCCl < CC[C@@H](F)[C@@](C)(F)[C@@H](Cl)Br
0, 8 ± 3, 14 ± 3